Retro-[2+2] cycloaddition: 10 computed examples (gas phase, no zero-point energy; products apart; closed-shell steps only; from a machine-learned potential)

reaction energy in kJ/mol
- COC1(C(C)C)CON1 → C=O.COC(=N)C(C)C: -154 ± 3
- C=C(C)CC1(C)CCS1 → C=C.C=C(C)CC(C)=S: 102 ± 3
- C=CC1=C(Cl)C(O)O1 → C=CC#CCl.O=CO: 38 ± 2
- CC(C)CC1=COC1 → C#CCC(C)C.C=O: 73 ± 1
- CC(=O)C#CO[C@@H]1CN[C@@H]1N → C=COC#CC(C)=O.N=CN: 14 ± 3
- CCC1(N)CN(C)O1 → C=NC.CCC(N)=O: -164 ± 2
- O=C(Br)C1(F)CCO1 → C=C.O=C(F)C(=O)Br: 30 ± 2
- C[C@@H]1CC[C@@H]1CON → C=CC.C=CCON: 91 ± 2
- CC#C[C@@H]1C[C@@H](CC)O1 → C=CCC.CC#CC=O: 39 ± 2
- C1CC2(ONS2)S1 → N=S.O=C1CCS1: -116 ± 9